[R]CO with vinyl alcohol (addition): computed barriers for 14 substituents R (electronic energies, gas phase; relative to separate molecules; lowest routes found; machine-learned potential, ±1.4 kJ/mol)

R = cyano: C=CO.N#CCO → CC(O)OCC#N

barrier relative to R = H, reaction energy (kJ/mol)
R = hydroxymethyl, -23, -91
R = mercapto, -23, -96
R = carboxy, -20, -89
R = cyano, -18, -97
R = trifluoromethyl, -13, -95
R = difluoromethyl, -8, -92
R = H, 0, -100
R = chloromethyl, 0, -90
R = fluoromethyl, 3, -90
R = acetoxy, 4, -82
R = methoxy, 8, -90
R = oxiranyl, 8, -89
R = cyclopropyl, 9, -96
R = formyl, 12, -89
(R = H: 194 kJ/mol)